[1,2] shift of a group: 12 computed examples (gas phase, electronic energies; closed-shell steps only)

barrier, reaction energy in kcal/mol
C/C=C1\BC(F)NN1P → C/C=C1\[BH-](F)C=[NH+]N1P: 5 ± 1, -31 ± 1
C[C@]1(ON)CC[C@]1(O)N=S → CC1(ON)CCC(O)=[N+]1[S-]: 6 ± 2, -50 ± 2
C=C=C1OC2=CN1C2 → C=C=C1O[C]C2CN12: 6 ± 2, -63 ± 2
CS[C@]1(C)C[C@@H]2S[C@H]1S2 → CSC1(C)C[CH-][S+]2SC21: 29 ± 2, +12 ± 1
C=CN1OCNOC1(Cl)C#N → C=CN1OC[NH+]([O-])C1(Cl)C#N: 45 ± 2, +25 ± 1
C=C1SSCNN1C → C=C1N(C)NCS1=S: 47 ± 1, +13 ± 1
N=C1C(P)=CCPN1O → N=C1N=[PH](O)CC=C1P: 54 ± 2, -49 ± 1
O=[N+]([O-])/C=C\CBr → O=NO/C=C\CBr: 57 ± 1, -3 ± 1
CC1(CN)CSCNO1 → CC1(CN)CSC[NH+]1[O-]: 57 ± 2, +10 ± 1
CC1(C)CCPCO1 → C=[PH]1CCC(C)(C)O1: 65 ± 1, +3 ± 1
C[C@H]1OC[C@H]2CC[C@]1(C)S2 → C[C-]1CCC2COC(C)[S+]12: 78 ± 2, +56 ± 1
CCP(CN)C(C)O → C=P(N)(CC)C(C)O: 81 ± 1, +11 ± 1